Computed reactant, transition state and product (electronic energies, gas phase; from a machine-learned potential, ±0.6 kcal/mol)

C[C@@H]1S[C@@]1(CO)CP → CC(S)/C(=C\P)CO

19
reactant, positions in Å
C -0.26 -0.83 -2.20
C -0.24 -1.02 -0.71
S -1.82 -1.11 0.20
C -0.45 0.09 0.26
C -0.81 1.46 -0.29
O 0.33 2.15 -0.78
C 0.37 0.15 1.53
P 0.97 -1.48 2.20
H -1.03 -0.14 -2.51
H -0.44 -1.78 -2.69
H 0.71 -0.45 -2.53
H 0.45 -1.78 -0.37
H -1.51 1.36 -1.12
H -1.32 2.03 0.50
H 0.77 2.57 -0.05
H 1.22 0.81 1.36
H -0.24 0.60 2.32
H 2.18 -1.54 1.47
H 1.60 -0.92 3.33

19
transition state, 55.8 kcal/mol above the reactant
C -0.71 -1.16 -1.93
C -0.45 -1.02 -0.44
S -2.03 -0.92 0.53
C -0.05 0.28 0.10
C -0.33 1.56 -0.63
O 0.83 1.88 -1.39
C 0.44 0.30 1.43
P 1.57 -1.01 2.05
H -1.44 -0.43 -2.28
H -1.12 -2.14 -2.13
H 0.21 -1.03 -2.49
H 0.16 -1.84 -0.07
H -1.14 1.45 -1.34
H -0.58 2.35 0.08
H 1.54 2.10 -0.78
H 0.49 1.27 1.90
H -0.80 -0.29 1.62
H 2.70 -0.19 2.28
H 1.16 -0.97 3.40

19
product, 3.2 kcal/mol relative to the reactant
C -0.48 -1.08 -1.83
C -0.46 -0.97 -0.32
S -2.18 -1.23 0.26
C 0.04 0.35 0.20
C -0.46 1.61 -0.47
O 0.23 1.87 -1.68
C 0.90 0.46 1.23
P 1.63 -0.95 2.12
H -1.11 -0.32 -2.29
H -0.85 -2.07 -2.12
H 0.53 -0.96 -2.23
H 0.14 -1.78 0.10
H -1.51 1.49 -0.74
H -0.38 2.45 0.22
H 1.16 1.96 -1.47
H 1.16 1.46 1.56
H -1.92 -1.16 1.57
H 2.88 -0.34 2.41
H 1.11 -0.64 3.40

Changing bonds at start, saddle and product (Å; atoms numbered as listed): S3–C4 1.82, 2.36, 2.73; C7–H17 1.09, 1.38, 3.27; S3–H17 3.15, 1.76, 1.34


CCC(=O)C(=O)N=C(C)C → C=C(C)/N=C(\O)C(=O)CC ([1,5] hydrogen shift)

21
reactant, positions in Å
C -0.23 -2.90 -1.62
C -1.04 -2.45 -0.40
C -0.43 -1.23 0.23
O 0.07 -1.20 1.33
C -0.51 0.06 -0.60
O -1.43 0.23 -1.37
N 0.55 0.92 -0.44
C 0.62 1.81 0.47
C -0.47 2.10 1.46
C 1.85 2.65 0.57
H 0.78 -3.18 -1.32
H -0.70 -3.75 -2.09
H -0.16 -2.10 -2.35
H -2.05 -2.20 -0.72
H -1.08 -3.23 0.36
H -0.81 3.13 1.33
H -1.31 1.43 1.35
H -0.07 2.02 2.47
H 2.56 2.37 -0.21
H 1.60 3.71 0.47
H 2.31 2.52 1.55

21
transition state, 34.8 kcal/mol above the reactant
C 0.11 -2.55 -2.04
C -0.91 -2.31 -0.92
C -0.22 -1.71 0.27
O 0.47 -2.36 1.03
C -0.41 -0.23 0.55
O -1.55 0.26 0.27
N 0.65 0.44 1.00
C 0.49 1.77 1.09
C -0.75 2.37 1.37
C 1.68 2.59 0.71
H 0.91 -3.21 -1.68
H -0.37 -3.02 -2.90
H 0.57 -1.62 -2.37
H -1.70 -1.65 -1.26
H -1.35 -3.25 -0.61
H -1.36 1.53 0.52
H -1.36 1.91 2.15
H -0.81 3.44 1.32
H 2.21 2.14 -0.12
H 1.40 3.61 0.48
H 2.36 2.60 1.57

21
product, 11.6 kcal/mol relative to the reactant
C -0.07 -2.23 -1.90
C -0.94 -2.47 -0.66
C -0.36 -1.77 0.54
O 0.11 -2.34 1.49
C -0.36 -0.25 0.51
O -1.35 0.25 -0.26
N 0.53 0.41 1.14
C 0.52 1.82 1.06
C -0.50 2.56 1.52
C 1.78 2.39 0.51
H 0.93 -2.63 -1.74
H -0.50 -2.73 -2.76
H 0.01 -1.17 -2.12
H -1.94 -2.09 -0.84
H -0.99 -3.53 -0.42
H -1.31 1.22 -0.19
H -1.37 2.10 1.97
H -0.44 3.63 1.51
H 1.93 2.06 -0.52
H 1.75 3.48 0.53
H 2.63 2.04 1.09

Bond lengths, start to saddle to product (Å; atoms in order): C9–H16 1.09, 1.34, 2.31; O6–H16 4.01, 1.31, 0.97